Calculated reaction path (gas phase, no zero-point energy; ±2 kJ/mol)

C[C@@H]1[C@H](C)PO[C@@H]1O → C[C@H](PO)[C@@H](C)C=O

Start (Å)
C 1.7 0.6 -0.6
C 0.6 -0.4 -0.9
P -0.5 0.1 -2.2
O -1.6 0.8 -1.2
C -1.4 0.5 0.2
O -1.0 1.6 0.9
C -0.4 -0.6 0.3
C 0.2 -0.8 1.7
H 2.3 0.7 -1.5
H 2.4 0.3 0.2
H 1.3 1.6 -0.3
H 1.1 -1.4 -1.2
H -1.1 -1.1 -2.4
H -2.4 0.2 0.6
H -1.6 2.3 0.7
H -0.9 -1.6 0.0
H 0.7 0.1 2.0
H 1.0 -1.6 1.7
H -0.5 -1.0 2.4

Saddle point (Å), 183 kJ/mol above the start
C 1.8 -0.4 -0.2
C 0.7 0.5 -0.7
P 0.8 2.2 0.2
O -0.3 1.8 1.4
C -1.1 0.3 1.0
O -0.5 -0.3 2.0
C -0.7 0.0 -0.4
C -0.9 -1.5 -0.7
H 1.7 -0.6 0.9
H 2.8 0.0 -0.4
H 1.8 -1.4 -0.7
H 0.8 0.7 -1.7
H -0.1 2.8 -0.7
H -2.2 0.6 1.2
H -0.0 0.9 2.1
H -1.4 0.6 -1.0
H -0.6 -1.7 -1.7
H -0.4 -2.1 -0.0
H -2.0 -1.7 -0.6

Product (Å), 35 kJ/mol from the start
C 1.7 -0.3 0.3
C 0.6 0.5 -0.5
P 0.7 2.2 -0.0
O 0.1 2.2 1.6
C -1.3 -0.4 1.0
O -1.5 -1.5 1.5
C -0.8 -0.2 -0.5
C -0.8 -1.5 -1.2
H 1.4 -0.3 1.4
H 2.6 0.2 0.2
H 1.7 -1.3 -0.0
H 0.9 0.5 -1.5
H -0.5 2.6 -0.6
H -1.5 0.5 1.5
H 0.7 2.7 2.1
H -1.5 0.5 -0.9
H -0.4 -1.4 -2.2
H -0.1 -2.3 -0.7
H -1.8 -2.0 -1.3

Bond lengths, start to saddle to product (Å; atoms in order): O4-C5 1.42, 1.73, 3.05; O6-H15 0.96, 1.31, 4.79; O4-H15 2.43, 1.18, 0.96